Calculated barriers (gas phase, electronic energies; machine-learned potential)

C[C@@H](O)[C@@:1](C#N)([OH:2])[F:3] → CC(O)[C:1](C#N)=[O:2].[FH:3] (loss of hydrogen fluoride): broken C1–F3, O2–H4; formed F3–H4; activation energy 46.5 ± 0.6 kcal/mol

C[C@@H:1]([OH:2])[C@@:3](O)(F)C#[N:4] → C[CH:1]=[O:2].O[C:3](F)=C=[NH:4] (loss of acetaldehyde): broken C1–C3, O2–H5; formed N4–H5; activation energy 61.5 ± 0.6 kcal/mol

C[C@@H](O)[C@:1](F)([OH:2])[C:3]#[N:4] → CC(O)[C:1](F)=[O:2].[C-:3]#[NH+:4] (fragmentation): broken C1–C3, O2–H5; formed N4–H5; activation energy 66.3 ± 0.6 kcal/mol

C[C@@H:1](O)[C@:2](O)(C#N)[F:3] → C/[C:1](O)=[C:2](\O)C#N.[FH:3] (loss of hydrogen fluoride): broken C1–H4, C2–F3; formed F3–H4; activation energy 68.0 ± 0.6 kcal/mol

N#C[C@](O)(F)[C@@H:2]([CH3:1])[OH:3] → N#CC(O)(F)[CH:2]=[CH2:1].[OH2:3] (loss of water): broken C1–H4, C2–O3; formed O3–H4; activation energy 76.8 ± 0.6 kcal/mol

C[C@H]([C@@](O)(F)[C:2]#[N:3])[OH:1] → C[C@@H]1[C@@](O)(F)[C:2](=[NH:3])[O:1]1 (rearrangement): broken O1–H4; formed O1–C2, N3–H4; activation energy 79.9 ± 0.6 kcal/mol

CC1(C)[C@@H]([NH2:1])[C@@]1(O)C=[C:2]=S → CC1(C)[C@@H]2[C@@]1(O)C=[C:2]([S-])[NH2+:1]2 (ring closure (ring of 5)): formed N1–C2; activation energy 6.3 ± 0.7 kcal/mol

CC1(C)[C@@H:1]([NH2:2])[C@@:3]1(O)C=[C:4]=S → CC(C)([CH:1]=[NH:2])/[C:3](O)=C\[CH:4]=S (rearrangement): broken C1–C3, N2–H5; formed C4–H5; activation energy 29.6 ± 2.1 kcal/mol

CC1(C)[C@@H](N)[C@@:1]1([OH:2])[CH:3]=C=[S:4] → C(#[CH:3])[SH:4].CC1(C)C(N)[C:1]1=[O:2] (fragmentation): broken C1–C3, O2–H5; formed S4–H5; activation energy 58.4 ± 0.7 kcal/mol

CC1(C)[C@@H](N)[C@@:1]1([OH:2])[CH:3]=C=S → CC1(C)C(N)[C:1]1=[C:3]=C=S.[OH2:2] (loss of water): broken C1–O2, C3–H4; formed O2–H4; activation energy 61.9 ± 0.7 kcal/mol

CC1(C)[C@@H](N)[C@@:1]1([OH:2])[CH:3]=C=S → CC1(C)C(N)[C:1]1=[O:2].S=C=[CH2:3] (fragmentation): broken C1–C3, O2–H4; formed C3–H4; activation energy 65.3 ± 0.7 kcal/mol